Easiest reactions found, calculated (gas phase, no zero-point energy; reactants and products apart; closed-shell steps only)

product, barrier, reaction energy (kcal/mol)

# CC#CC(O)(CC)OO
CC#CC(=O)CC.OO	46.1 ± 0.4	+12.4 ± 0.4
C#CC.CC/C(O)=[O+]\[O-]	51.7 ± 0.4	+40.3 ± 0.4
C#CC.CCC(=O)OO	66.9 ± 0.4	-0.1 ± 0.4
C=C.CC=C=C(O)OO	67.3 ± 0.4	+36.6 ± 0.4
C/C=C1/OOC1(O)CC	69.6 ± 0.4	-11.2 ± 0.4
CC.CC#CC(=O)OO	84.5 ± 0.4	+3.0 ± 0.4

* * *

# CC1(CF)CCOC=N1
C/C(CF)=N\C=O.C=C	57.4 ± 0.7	+32.5 ± 0.7
[C-]#[N+]C(C)(CF)CCO	74.0 ± 0.6	+23.0 ± 0.6
C=CC(C)(CF)NC=O	78.9 ± 0.6	+2.2 ± 0.7
C=CC(C)(CF)/N=C\O	83.5 ± 0.6	+15.2 ± 0.6
CC1(CF)CCN1C=O	84.6 ± 2.1	+5.3 ± 0.6
C=NC(C)(CF)CC=O	86.2 ± 0.6	+18.0 ± 0.6

* * *

# C/N=C1\CNC1NCN
CN[C@]12CN[C@H]1NCN2	48.5 ± 0.7	-8.2 ± 0.6
C/N=C1\NCNC1NC	65.9 ± 0.6	-23.9 ± 0.6

* * *

# C/C=C(O)/C(Br)=C(\N)C(C)C
CC=C=C(Br)C(=N)C(C)C.O	49.0 ± 0.8	+22.7 ± 0.8
CCC(=O)C(Br)C(=N)C(C)C	50.4 ± 0.8	-11.6 ± 0.8
CC(C)C(=N)[C@]1(Br)[C@H](C)[C@H]1O	72.6 ± 2.1	+12.0 ± 0.8
C/C=C(\O)[C-](Br)C([NH3+])=C(C)C	75.8 ± 0.8	+52.1 ± 0.8

* * *

# N[C@H]1S[C@]1(Br)C(=O)O
NC(Br)C(=S)C(=O)O	15.6 ± 0.6	-2.7 ± 0.6
N/C=C(/S)Br.O=C=O	24.1 ± 0.6	-6.2 ± 0.6
N=CSC(Br)=C(O)O	62.7 ± 0.6	+16.1 ± 0.6

* * *

# CNCC#CC(C)=S
C=C=CC(C)=S.C=N	42.5 ± 0.6	+12.9 ± 0.6
C=[NH+]CC=C=C(C)[S-]	46.6 ± 0.6	+40.7 ± 2.1
CC(S)=C=C1CN1C	59.1 ± 0.6	+22.0 ± 0.6
C=C(S)C#CCNC	60.7 ± 0.6	+6.0 ± 0.6
C#CC(C)=S.C=NC	70.5 ± 0.6	+23.1 ± 0.6

* * *

# CC#CC1CC=N1
C=C/N=C/C#CC	29.9 ± 0.5	-8.8 ± 0.5
C=C/N=C\C#CC	36.7 ± 0.5	-9.1 ± 0.5
C#N.C=CC#CC	39.4 ± 2.1	-2.8 ± 0.5
C=C=C1C2CCN12	76.2 ± 0.5	+27.7 ± 0.5
[C-]#[N+]C(C)C#CC	78.0 ± 0.5	-6.9 ± 0.5

* * *

# CO/N=C(/C)N1C=C1
C=C([N-]OC)[N+]1=CC1	40.5 ± 0.6	+23.9 ± 2.1
CC#N.COC1C=N1	53.0 ± 2.1	-56.9 ± 0.6

* * *

# CC(C)/[S+]=C(\Cl)C1=[BH-]O1
C=CC.S=C(Cl)C1BO1	44.0 ± 0.6	+14.4 ± 0.6
CC(C)C1(C(=S)Cl)BO1	69.0 ± 2.1	-13.4 ± 0.6

* * *

# CC(O)(CN)/N=C(\Cl)CN
CC1(O)CNC(CN)=N1.Cl	25.4 ± 0.7	-6.1 ± 0.7
CC(=O)CN.N=C(Cl)CN	50.4 ± 0.7	+9.2 ± 0.7
C/C(O)=N\C(Cl)CN.C=N	56.0 ± 0.7	+15.8 ± 0.7
CC(O)(CN)N/C(Cl)=C/N	66.3 ± 0.7	+0.8 ± 0.7
C=C(CN)/N=C(\Cl)CN.O	75.3 ± 0.7	+16.2 ± 0.7

* * *

# CC(C)=NNO.FSC1=CC1Br
CC(C)(/N=N/O)[C@H]1[C@H](Br)[C@@H]1SF	11.8 ± 0.8	-56.5 ± 0.8

* * *

# CC(S)C(=O)O.C[C@H](N)[C@H](C)O
C[C@@H](S)C(O)(O)N[C@@H](C)[C@H](C)O	43.1 ± 0.8	+2.2 ± 0.8